[1,3] hydrogen shift, calculated barrier and reaction energy (gas phase, electronic energies; closed-shell steps only; from a machine-learned potential, ±0.6 kcal/mol)

(barrier, reaction energy; kcal/mol)
[BH3-]C(C=[N+](C)C)CCO | BC(CCO)CN(C)C | 11.9 | -6.1
CNC1=CCC(O)CCN1 | C[N-]C1=CCC(O)CC[NH2+]1 | 48.0 | 35.6
C=C(NS)OC | CO/C(C)=N\S | 54.3 | -10.8
CC(=O)[C@@H](C(=O)F)[C@H](C)O | C/C(O)=C(/C(=O)F)C(C)O | 57.6 | 3.8
CCC(=O)/C=C(\F)OC#N | CCC(O)=C=C(F)OC#N | 63.4 | 24.2
C=C(C)/N=C/C | C=CNC(=C)C | 67.6 | 3.2
CC12[BH2-][S+]1C(=O)COC2 | CC12[BH2-][S+]1C(O)=COC2 | 74.2 | 13.2
CC(S)C(=O)CC[SiH2]O | CC(S)/C(O)=C/C[SiH2]O | 75.0 | 8.2
CO[C@@]1(C)C(N)=C[C@@H]1F | CO[C@@]1(C)C(=N)C[C@@H]1F | 80.1 | -0.3
CCC1=CSC(C)=NC1 | CCC1=CSC(C)N=C1 | 88.7 | 3.8